Calculated relative energies of isomers, kJ/mol (electronic energies, gas phase; best shapes found; machine-learned potential)

| isomer | energy |
|---|---|
| CNC1(ON)OCCC1=S | 0 |
| C/N=C(/ON)C(=S)CCO | 43 ± 3 |
| C/N=C(\ON)C(=S)CCO | 46 ± 3 |

---

| isomer | energy |
|---|---|
| C=C1CC/C(=N/C)S1 | 0 |
| C=N[C@@]12CC[C@]1(C)S2 | 109 ± 2 |
| C=NC1=CCC1(C)S | 131 ± 2 |
| C=NC1(S)CCC1=C | 141 ± 2 |
| C=NC1(S)CC=C1C | 146 ± 2 |
| C=N[C-]1CCC(C)=[S+]1 | 181 ± 9 |